Lowest calculated barriers found (electronic energies, gas phase; relative to separate molecules; closed-shell steps only; from a machine-learned potential)

CC1(O)C=CN1.CN/C=C(\N)F
1. CN[C@H](C(=N)F)[C@@H]1C[C@](C)(O)N1; reaction energy -165 ± 4 kJ/mol   Ea = 78 ± 4 kJ/mol
2. C/N=C/[C@](N)(F)[C@@H]1C[C@](C)(O)N1; reaction energy -169 ± 4 kJ/mol   Ea = 101 ± 4 kJ/mol

* * *

C/C=C/CCl.[SiH4]
1. CCC([SiH3])CCl; reaction energy -116 ± 2 kJ/mol   Ea = 232 ± 2 kJ/mol
2. CC([SiH3])CCCl; reaction energy -117 ± 2 kJ/mol   Ea = 241 ± 2 kJ/mol